Isomers by computed energy, kcal/mol (gas phase, electronic energies; best shapes found; from a machine-learned potential, ±0.6 kcal/mol)

| isomer | energy |
|---|---|
| CC1=C(P)C(=O)CO1 | 0.0 |
| Cc1occ(O)c1P | 8.3 |
| C[C@@]12OCC(=O)[C@@H]1P2 | 13.6 |
| C/C=C(\P)C(=O)C=O | 20.0 |
| CC(=O)/C(P)=C1\CO1 | 41.3 |
| CC12OCC(O)=C1P2 | 51.7 |